[1,5] hydrogen shift, calculated barrier and reaction energy (electronic energies, gas phase; closed-shell steps only; from a machine-learned potential)

(barrier, reaction energy; eV)
- CC1=CC(O)=C(O)C1 → CC1C=C(O)C(=O)C1: 3.61 ± 0.01, -0.80 ± 0.01
- CC1=CC(=S)N1 → C=C1C=C(S)N1: 2.88 ± 0.02, 0.47 ± 0.02
- C=C(O)C=C=CN → C/C(O)=C\C#CN: 2.05 ± 0.02, 0.02 ± 0.02
- C=[N+]([O-])CC(C)=O → C=C([O-])C[N+](C)=O: 2.38 ± 0.09, 1.70 ± 0.09
- C=C=C(C)C1=CNC1=S → C#C/C(C)=C1\CNC1=S: 1.86 ± 0.03, -0.65 ± 0.03
- CC1=C(S)CC(N)=C1CN → CC1=C(CN)C(N)=CC1S: 1.76 ± 0.03, 0.04 ± 0.03
- C1CC2=C(CN=N2)N1 → c1[nH]nc2c1NCC2: 1.25 ± 0.02, -0.98 ± 0.02
- C/[O+]=C(\O)Cc1ccccc1 → COC(=O)CC1=C[CH+]C=CC1: 0.83 ± 0.02, 0.79 ± 0.02
- CC(C)(C)O[N+](=O)/C=C\CF → CC(C)(C)O/[N+](O)=C/C=C/F: 1.27 ± 0.03, -0.41 ± 0.03
- CC1=CC(O)=C(O)C1 → CC1C=C(O)C(O)=C1: 1.52 ± 0.02, -0.09 ± 0.01